Computed reactions, easiest found (electronic energies, gas phase; reactants and products apart; closed-shell steps only)

CCCOCOC(C)(C)C#N

| product | barrier (kcal/mol) | reaction energy (kcal/mol) | kind |
|---|---|---|---|
| CC(C)=C=N.CCCOC=O | 57.5 ± 0.8 | 13.6 ± 0.8 |  |
| C=CC.CC(C)(C#N)OCO | 70.1 ± 0.8 | 14.6 ± 0.8 | loss of propene |

---

C#CC.NOC(N)C1=NON1

| product | barrier (kcal/mol) | reaction energy (kcal/mol) | kind |
|---|---|---|---|
| C/C=C/N1ON=C1C(N)ON | 35.9 ± 0.8 | -34.4 ± 0.8 | addition |

---

ClCC1=CC(Br)N1

| product | barrier (kcal/mol) | reaction energy (kcal/mol) | kind |
|---|---|---|---|
| N=C(/C=C/Br)CCl | 26.9 ± 0.5 | -16.3 ± 0.5 | ring opening |
| Br.ClCC1=CC=N1 | 45.4 ± 0.5 | 47.1 ± 0.5 | loss of hydrogen bromide |
| C=C1C=C(Br)N1.Cl | 58.4 ± 0.5 | 18.9 ± 0.5 | loss of hydrogen chloride |
| Cl[C@]12C[C@H]1[C@@H](Br)N2 | 62.3 ± 2.1 | 6.1 ± 0.5 |  |
| ClC[C@H]1[C@H]2[C@@H](Br)N21 | 79.3 ± 2.1 | 17.4 ± 0.5 |  |
| ClCC1=CC(Br)=N1.[H][H] | 88.8 ± 0.5 | 59.5 ± 0.5 | loss of hydrogen |